Loss of hydrogen cyanide: 10 computed examples (gas phase, electronic energies; products apart; closed-shell steps only)

(reaction energy; kcal/mol)
- N=CC(=N)N=O → C#N.N=C=NO: +1.0 ± 2.0
- C=NC(CC)C(=C)SC → C#N.CC/C=C(/C)SC: 0.0 ± 0.6
- C=NC(C#CC)CCl → C#N.CC=C=CCCl: +3.0 ± 0.6
- CCC(=C=S)C(C#N)C=N → C#N.CC/C(C=S)=C\C#N: +1.7 ± 0.7
- C=NCC(=C)/C(C)=N/CC → C#N.C=C(C)/C(C)=N/CC: -0.1 ± 0.7
- N#CO/N=C(\N)OC#N → C#N.N#COC(=N)N=O: +25.7 ± 2.1
- N=CCC(=O)C(O)Br → C#N.CC(=O)C(O)Br: +7.4 ± 0.6
- CC(C)(N)C(C)(N)CCC=N → C#N.CCC(C)(N)C(C)(C)N: +9.6 ± 0.8
- CCSC(C)C=N → C#N.CCSCC: +10.6 ± 0.5
- CN1C=N[C@@H]2CS[C@H]1C2 → C#N.C/N=C/CCC=S: +43.5 ± 0.7